Computed reactions and their energies (gas phase, electronic energies; products apart; ±0.03 eV)

C[C:1](C)=C(O)[CH:2](PCN)[CH:3]=[NH:4] → C[CH:1](C)/C(O)=[CH:2]\PCN.[CH:3]#[N:4] (loss of hydrogen cyanide): broken C2-C3, N4-H5; formed C1-H5; energy change +0.36 eV